Addition, calculated reaction energy and barrier (electronic energies, gas phase; relative to separate molecules; closed-shell steps only)

(reaction energy, barrier; eV)
BC.C=C=CCF>>CB/C(C)=C/CF  -2.15 ± 0.02  -0.11 ± 0.02
C=C=CN(C)C.S>>C=CC(S)N(C)C  -1.28 ± 0.02  0.64 ± 0.02
C=C=CCC(=O)O.C=P>>C=C(/C=C/C(=O)O)PC  -2.01 ± 0.03  0.65 ± 0.03
C1OP[C@@H]2O[C@H]12.NC(O)CN=O>>NC(O)C[NH+]([O-])P1OCC2OC21  -1.29 ± 0.04  0.76 ± 0.09
C#CC=C=C.CBC>>C=CC=C=CB(C)C  -2.41 ± 0.02  1.14 ± 0.02
C=C=CC#N.C=CO>>C=CC(C#N)CC=O  -1.79 ± 0.02  1.38 ± 0.02
C1=CCC=C1.C=C=CC>>C=C(CC)C1C=CC=C1  -1.53 ± 0.02  1.38 ± 0.02
C1NC2=C(C2)O1.O=Cc1ccco1>>OC(c1ccco1)N1COC2=C1C2  -0.48 ± 0.04  1.49 ± 0.04
C1=CCC=C1.C=C=CCC(C)=O>>C#C[C@@H](CC(C)=O)[C@H]1C=CCC1  -0.84 ± 0.02  1.54 ± 0.02
CC(C)NC=O.NC(=O)NO>>CC(C)NC(O)OC(=N)NO  0.86 ± 0.03  1.60 ± 0.03
C=C=CC(F)F.O=CO>>O=COC/C=C\C(F)F  -0.99 ± 0.03  1.75 ± 0.03
C#N.C=C=COC(C)=O>>C#CC(N=C)OC(C)=O  -0.07 ± 0.03  1.76 ± 0.03
C=C=CO.CS>>CS/C(C)=C\O  -1.92 ± 0.02  1.76 ± 0.02
Br.C=C=COC(F)(F)F>>C=C(Br)COC(F)(F)F  -1.50 ± 0.03  1.77 ± 0.03
C=C=CC(C)C.c1ccoc1>>C#C[C@@H](C(C)C)[C@@H]1CC=CO1  -0.23 ± 0.02  1.85 ± 0.02
C=C=CCCl.c1ccoc1>>ClCC#CCC1C=COC1  -0.25 ± 0.03  1.95 ± 0.03
C=C1CC1S.OC1(CS)CN1>>O[C@@]1(CSC[C@H]2C[C@H]2S)CN1  -1.45 ± 0.03  1.96 ± 0.09
C=C=CCl.NO>>C=C(CCl)ON  -1.49 ± 0.02  2.07 ± 0.02
C=C=CBr.F>>C/C(F)=C/Br  -1.23 ± 0.02  2.18 ± 0.02
C=C=CCC(C)=O.CCO>>C=C(CCC(C)=O)OCC  -1.52 ± 0.02  2.23 ± 0.02
C=C=CC(N)=O.S>>C=C(S)CC(N)=O  -1.40 ± 0.02  2.31 ± 0.02
C=C=Cc1ccc(Cl)cc1.O>>C/C(O)=C\c1ccc(Cl)cc1  -1.26 ± 0.03  2.32 ± 0.03
C=C=CS(C)(=O)=O.N>>C=C=CS(C)(N)(=O)O  2.30 ± 0.04  2.50 ± 0.03
C#CCC=C=C.c1c[nH]cn1>>C#CCC(C=C)n1ccnc1  -1.37 ± 0.03  3.05 ± 0.04
COC(=O)Br.NNCCC=S>>COC(O)(Br)C(=S)CCNN  -0.42 ± 0.03  3.32 ± 0.03